Calculated reactions, lowest barriers found (electronic energies, gas phase; products apart; closed-shell steps only; from a machine-learned potential)

COC/C=C/C(O)C(F)(F)F

| product | reaction energy (kcal/mol) | barrier (kcal/mol) |
|---|---|---|
| C=CCC(O)C(F)(F)F.C=O | 8 ± 1 | 51 ± 1 |
| C=C=CC(O)C(F)(F)F.CO | 28 ± 1 | 73 ± 1 |
| COC/C=C/C(O)=C(F)F.F | 28 ± 1 | 79 ± 1 |
| C=C/C=C(\O)C(F)(F)F.CO | 11 ± 1 | 84 ± 1 |
| COCC=C=CC(F)(F)F.O | 25 ± 1 | 85 ± 1 |
| CO/C=C\C=C/C(F)(F)F.O | 7 ± 1 | 89 ± 1 |

OC1=C(S)CC(NCCl)CO1

| product | reaction energy (kcal/mol) | barrier (kcal/mol) |
|---|---|---|
| C=NC1COC(O)=C(S)C1.Cl | 17 ± 1 | 22 ± 1 |
| O=C1OC[C@H](NCCl)C[C@@H]1S | -7 ± 1 | 43 ± 1 |
| O=C=C(S)CC(CO)NCCl | 14 ± 1 | 57 ± 1 |
| O=C1OCC(NCCl)CC1=S.[H][H] | 24 ± 1 | 63 ± 1 |

OC/C=C/C(F)F

| product | reaction energy (kcal/mol) | barrier (kcal/mol) |
|---|---|---|
| FC(F)CC1CO1 | 8 ± 1 | 71 ± 1 |
| OCC1[C@H](F)[C@H]1F | 19 ± 1 | 77 ± 1 |
| C=C=CC(F)F.O | 22 ± 1 | 77 ± 1 |
| C=CC(F)F.C=O | 20 ± 1 | 80 ± 2 |
| F.O/C=C\C=C/F | 12 ± 1 | 81 ± 1 |
| F.OCC=C=CF | 35 ± 1 | 82 ± 1 |
| C=CC=C(F)F.O | 12 ± 1 | 92 ± 1 |
| O=C/C=C/C(F)F.[H][H] | 23 ± 1 | 96 ± 1 |

CNC(N)(S)C(C)=O

| product | reaction energy (kcal/mol) | barrier (kcal/mol) |
|---|---|---|
| C[NH2+]C(N)([S-])C(C)=O | 8 ± 1 | 25 ± 1 |
| CNC(=N)C(C)=O.S | 4 ± 1 | 26 ± 1 |
| CNC([NH3+])([S-])C(C)=O | 13 ± 1 | 28 ± 1 |
| CNC(=[NH2+])C(C)(O)[S-] | 2 ± 1 | 35 ± 1 |